Calculated reaction path (gas phase, electronic energies; from a machine-learned potential, ±0.5 kcal/mol)

CC(N)(O)C(F)F → CC(=O)C(F)F.N (loss of ammonia)

Start (Å)
C -0.149 -0.300 -0.047
O -0.681 -1.528 0.404
N -0.723 0.008 -1.334
C 1.362 -0.360 -0.151
C -0.567 0.685 1.044
F 0.008 1.895 0.815
F -1.908 0.875 1.012
H -0.774 -2.077 -0.379
H -1.694 0.273 -1.228
H -0.234 0.773 -1.777
H 1.787 -0.641 0.811
H 1.779 0.599 -0.453
H 1.632 -1.116 -0.885
H -0.291 0.347 2.041

Saddle point (Å), 41 kcal/mol above the start
C -0.059 -0.398 0.110
O -0.492 -1.656 0.344
N -0.803 -0.195 -1.229
C 1.439 -0.234 -0.070
C -0.621 0.602 1.117
F -0.170 1.866 0.870
F -1.975 0.658 1.013
H -1.053 -1.302 -0.892
H -1.574 0.465 -1.191
H -0.216 -0.030 -2.038
H 1.924 -0.478 0.874
H 1.726 0.774 -0.365
H 1.777 -0.958 -0.808
H -0.359 0.320 2.134

Product (Å), 10 kcal/mol from the start
C 0.214 -0.736 0.670
O -0.343 -1.801 0.583
N -0.992 0.230 -1.823
C 1.608 -0.458 0.205
C -0.518 0.406 1.389
F 0.004 1.611 1.053
F -1.826 0.410 1.058
H -1.407 -0.690 -1.746
H -1.672 0.879 -1.449
H -0.904 0.433 -2.810
H 2.210 -0.058 1.022
H 1.565 0.294 -0.579
H 2.047 -1.376 -0.172
H -0.439 0.290 2.472

Bond lengths, start to saddle to product (Å; atoms in order): C1-N3 1.44, 1.55, 2.93; O2-H8 0.96, 1.40, 2.79; N3-H8 2.29, 1.18, 1.01